Calculated barriers (electronic energies, gas phase; closed-shell steps only; from a machine-learned potential)

C=C1CC[CH:1]2N[N:2]12 → C=C1CC[CH:1]=[NH+][N-:2]1 (ring opening): broken C1–N2; barrier 46 ± 2 kcal/mol

C1C(=[CH2:1])[N:4]2N[CH:3]2[CH2:2]1 → C1C([CH3:1])=[N:4]N[CH:3]=[CH:2]1 (rearrangement): broken C2–H5, C3–N4; formed C1–H5; barrier 65 ± 1 kcal/mol